Calculated reaction energies (gas phase, no zero-point energy; relative to separate molecules; products apart, ions in contact; closed-shell steps only)

C#CCOP(=O)([O-])O
* O=P1(O)OC=[C-]CO1, ΔE = 21.4 ± 0.6 kcal/mol  (ring closure (ring of 6))
* [C-]#CCOP(=O)(O)O, ΔE = 27.9 ± 0.6 kcal/mol  ([1,6] hydrogen shift)

---

CC1=C(CCS)CNNC1
* C=C(CCS)C(C)CN=N, ΔE = 11.4 ± 0.7 kcal/mol
* C/C(CN)=C(/C=N)CCS, ΔE = -12.9 ± 0.7 kcal/mol
* C=S.CC1=C(C)CNNC1, ΔE = 26.6 ± 0.7 kcal/mol

---

N#CCCBCCl
* CB(Cl)CCC#N, ΔE = -40.6 ± 0.5 kcal/mol
* ClCC1=NBCC1, ΔE = -11.3 ± 0.5 kcal/mol
* ClCBCC1C=N1, ΔE = 45.4 ± 0.5 kcal/mol

---

C=N/C=C(\O)[C@H](F)[C@@H]1CS1
* C=[NH+]/C=C(\[O-])[C@H](F)[C@@H]1CS1, ΔE = 8.3 ± 0.7 kcal/mol  ([1,4] hydrogen shift)
* O[C@]1([C@H](F)[C@@H]2CS2)C=NC1, ΔE = 14.1 ± 0.7 kcal/mol  (ring closure (ring of 4))
* C=N/C=C(\O)C(F)/C=C\S, ΔE = 4.3 ± 0.7 kcal/mol
* C=N/C=C(O)/C(F)=C\CS, ΔE = 1.0 ± 0.7 kcal/mol

---

CCc1ncco1.FC1=C(S)CC1
* CCC1=N[C@H]([C@]2(F)CCC2=S)CO1, ΔE = -20.9 ± 0.9 kcal/mol  (addition)
* CCC1=NC[C@H]([C@]2(F)CCC2=S)O1, ΔE = -19.0 ± 0.9 kcal/mol  (addition)
* CCC1=NCC(SC2=C(F)CC2)O1, ΔE = -10.7 ± 0.9 kcal/mol  (addition)
* CCC1[N-]C=CO1.FC1=CCC1=[SH+], ΔE = 56.0 ± 2.2 kcal/mol  (hydrogen transfer between molecules)

---

CN[C@H](N=N)[C@H]1NC1=N
* CN[C@@H]1NNNC2=N[C@@H]21, ΔE = 20.3 ± 0.6 kcal/mol
* CNC(CN=C=N)N=N, ΔE = -25.9 ± 0.6 kcal/mol
* CN[C@H](N=[N-])[C@H]1NC1=[NH2+], ΔE = 35.8 ± 2.1 kcal/mol  ([1,6] hydrogen shift)
* CN[C@H](N=N)[C@H]1N=C1N, ΔE = -4.8 ± 0.6 kcal/mol  ([1,3] hydrogen shift)

---

N#C[C@]1(F)P[C@@H]2O[C@@H]21
* N#C[C@]1(F)P[C@H]1C=O, ΔE = -21.2 ± 0.6 kcal/mol
* N#C[C@]1(F)P=C[C@@H]1O, ΔE = -19.1 ± 0.6 kcal/mol
* N#CC(F)=[PH]=CC=O, ΔE = 10.0 ± 0.6 kcal/mol
* F.N#CC1=P[C@@H]2O[C@H]12, ΔE = 11.3 ± 0.6 kcal/mol  (loss of hydrogen fluoride)

---

O=C(O)COP(=O)([O-])O
* O=P1([O-])OCC(O)(O)O1, ΔE = 3.0 ± 0.6 kcal/mol
* O=P(O)(O)O/C=C(/[O-])O, ΔE = 20.9 ± 0.6 kcal/mol  ([1,4] hydrogen shift)
* O=C1COP([O-])(O)(O)O1, ΔE = 25.2 ± 0.6 kcal/mol
* O.O=C1COP(=O)([O-])O1, ΔE = -8.9 ± 0.6 kcal/mol  (loss of water)

---

C=CBCSC
* C/C=[BH-]\C=[S+]\C, ΔE = 20.5 ± 0.5 kcal/mol  ([1,4] hydrogen shift)

---

CC(=O)OBCC(=O)O
* CC=O.O=BCC(=O)O, ΔE = 13.6 ± 0.6 kcal/mol  (loss of acetaldehyde)
* CC(=O)OC(=O)CBO, ΔE = 3.2 ± 0.6 kcal/mol
* CC(=O)OBC=C(O)O, ΔE = 11.2 ± 0.6 kcal/mol  ([1,3] hydrogen shift)
* C=C=O.O=C(O)CBO, ΔE = 30.1 ± 0.6 kcal/mol  (loss of ketene)
* CC(=O)OBC=C=O.O, ΔE = 22.6 ± 0.6 kcal/mol  (loss of water)
* CBOC(C)=O.O=C=O, ΔE = -5.2 ± 0.6 kcal/mol  (loss of carbon dioxide)

---

C=C1PC1=N
* N=C=C1CP1, ΔE = -5.2 ± 0.3 kcal/mol  ([1,3] shift of a group)
* C=C=[PH]=C=N, ΔE = 32.5 ± 0.4 kcal/mol  (ring opening)
* C=C=C1NP1, ΔE = 9.0 ± 0.4 kcal/mol  ([1,3] shift of a group)
* C=C1P=C1N, ΔE = -14.0 ± 0.3 kcal/mol
* C=CC1=[PH]=N1, ΔE = -15.4 ± 0.4 kcal/mol

---

OCCCBCF
* B=CF.CCCO, ΔE = 58.3 ± 0.5 kcal/mol
* C=CC[BH-]([OH2+])CF, ΔE = -4.0 ± 0.5 kcal/mol
* C=CCBCF.O, ΔE = 10.1 ± 0.5 kcal/mol  (loss of water)
* CCC(O)BCF, ΔE = 1.6 ± 0.5 kcal/mol
* C=O.CCBCF, ΔE = 18.4 ± 0.5 kcal/mol  (loss of formaldehyde)